Easiest reactions found, calculated (gas phase, electronic energies; relative to separate molecules; closed-shell steps only; machine-learned potential, ±0.8 kcal/mol)

**F[C@@]12COC[Si@@H]1[C@H]2[SiH3]**
  F/C=C/OC/[SiH]=C/[SiH3]   activation energy 65.3 kcal/mol, ΔE 15.4 kcal/mol


**NC#CCCO.NCC1OO1**
  N[C]C(CCO)NCC1OO1   activation energy 58.9 kcal/mol, ΔE 1.0 kcal/mol